Calculated relative energies of isomers, kJ/mol (electronic energies, gas phase; best shapes found; ±3 kJ/mol)

CC(=O)N(N)CN < C=C(O)N(N)CN < CC(=O)N([NH3+])[CH-]N
0, 107, 292

CCC1(Br)CO/C(=C\F)C1=S < OCC1(Br)CCC(F)=C=C1S < CCC1(Br)COC(F)=C=C1S < CC[C@@]1(Br)CO[C@@H](F)C2=C1S2 < CCC(Br)(CO)C(=S)C#CF < CC[C@@]1(Br)CO[C@@]1(S)C#CF
0, 121, 134, 159, 167, 229

OC[C@@H]1CNC[C@H]1SS < C=NCC(CO)CSS < C=NCC(CCO)SS < OCC1C[NH2+]C[C-]1SS
0, 39, 57, 152

C/C(C=O)=C(/C)CP ≈ C/C(C=O)=C(\C)CP < CC1=COC1(C)CP
0, 0, 90

CC[C@@]1(C)C[C@@H](F)CC=CO1 < C/C=C(/C)CC(F)CCC=O < C/C=C(/C)CC(F)C/C=C/O
0, 3, 41

CC(C)C1(F)OCN1CO < CC(C)C1(F)OCCN1O < C=CN(O)C(O)(F)C(C)C < CC(C)=C(F)N(O)CCO < CCOC(F)(N=O)C(C)C
0, 50, 79, 139, 140